Easiest reactions found, calculated (gas phase, no zero-point energy; reactants and products apart; closed-shell steps only; from a machine-learned potential)

reaction, barrier, reaction energy (kcal/mol)
CC(CF)CP.Cl/C=C/C1CN1 -> C[C@H](CF)CP[C@@H](CCl)[C@@H]1CN1 | 45.0 ± 0.9 | -29.3 ± 0.8
CC(CF)CP.Cl/C=C/C1CN1 -> C[C@](CF)(CP)[C@@H](CCl)[C@@H]1CN1 | 86.8 ± 0.9 | -23.1 ± 0.8
C=CN=C=C(Cl)N(C)O -> C=C/N=C(O)/C(Cl)=N\C | 34.1 ± 0.7 | -58.9 ± 0.6
C=CN=C=C(Cl)N(C)O -> C=C/N=C1\ON(C)C1Cl | 67.4 ± 0.6 | -16.8 ± 0.6
C[C@H](S)[C@@]1(N)OCO[C@@H]1Cl -> C=O.C[C@H](S)[C@](N)(Cl)C=O | 46.3 ± 0.7 | 23.6 ± 0.7
C[C@H](S)[C@@]1(N)OCO[C@@H]1Cl -> C/C(S)=C(/N)C(Cl)OCO | 47.7 ± 0.7 | 9.4 ± 0.7
C[C@H](S)[C@@]1(N)OCO[C@@H]1Cl -> C[C@H](S)C(=N)[C@@H](Cl)OCO | 60.7 ± 0.7 | 10.2 ± 0.7
C[C@H](S)[C@@]1(N)OCO[C@@H]1Cl -> C[C@H]1[C@@H](Cl)OCO[C@]1(N)S | 76.8 ± 0.7 | 0.9 ± 0.7
C[C@H](S)[C@@]1(N)OCO[C@@H]1Cl -> C=C[C@@]1(N)OCO[C@@H]1Cl.S | 80.0 ± 0.7 | 24.2 ± 0.7
CP(C)#CC=O -> CP(C)C=C=O | 10.5 ± 0.5 | -47.3 ± 0.5
CP(C)#CC=O -> CP1CC1C=O | 27.0 ± 0.5 | -42.6 ± 0.5
CP(C)#CC=O -> C/P=C(\C)C=O | 27.9 ± 0.5 | -41.5 ± 0.5
O=NN1S[C@H]2CO[C@]1(Cl)N2 -> O=NNSC1COC(Cl)=N1 | 22.7 ± 0.7 | -14.6 ± 0.7
O=NN1S[C@H]2CO[C@]1(Cl)N2 -> O=NOCC1NC(Cl)=NS1 | 33.2 ± 0.7 | -10.5 ± 0.7
O=NN1S[C@H]2CO[C@]1(Cl)N2 -> O=NN(S)C1(Cl)N=CCO1 | 37.3 ± 0.7 | -3.5 ± 0.7
C/C(=C/Br)OC=N -> C#N.CC(=O)CBr | 37.3 ± 0.5 | -2.8 ± 0.5
C/C(=C/Br)OC=N -> C=C=CBr.NC=O | 71.9 ± 0.5 | 17.6 ± 0.5
C/C(=C/Br)OC=N -> C=C=CBr.N=CO | 85.4 ± 0.5 | 28.4 ± 0.5
C/C(=C/Br)OC=N -> C/C=C/Br.N=C=O | 90.2 ± 0.5 | -8.8 ± 0.5
COC1(F)OCC1=O -> CO[C@]1(F)O[C@@H]2O[C@@H]21 | 64.7 ± 0.6 | 27.0 ± 0.6
COC1(F)OCC1=O -> CO[C@]1(F)O[C@H]1C=O | 65.0 ± 0.6 | 7.9 ± 0.6
COC1(F)OCC1=O -> C=O.CO[C]F.[C-]#[O+] | 67.3 ± 0.6 | 48.7 ± 0.6
COC1(F)OCC1=O -> COCC(=O)C(=O)F | 70.0 ± 0.6 | -13.7 ± 0.6
COC1(F)OCC1=O -> C=O.OC1=C(F)OC1 | 72.9 ± 0.6 | 45.1 ± 0.6
COC1(F)OCC1=O -> COC(=O)F.[C]1CO1 | 75.9 ± 0.6 | 48.6 ± 0.6
COC1(F)OCC1=O -> COC1(F)OC=C1O | 83.5 ± 0.6 | 20.0 ± 0.6
C=C(N)C1C=N1.CC(Cl)C1=CNO1 -> C/C(Cl)=C1\ON[C@H]1[C@](C)(N)[C@@H]1C=N1 | 33.0 ± 1.1 | -26.7 ± 0.9